Isomers, calculated energies in eV (gas phase, no zero-point energy; best shapes found)

isomer,energy
N#CCC(O)CF,0.00
N=C1CC(CF)O1,0.61 ± 0.02
NC1=CC(CF)O1,1.30 ± 0.02

isomer,energy
O=C(O)C[S-],0.00
O=C([O-])CS,0.21 ± 0.02
[O-]/C(O)=C\S,1.17 ± 0.02
C=C([O-])OS,2.25 ± 0.02

isomer,energy
C=C=C(OC)C1=CCN1,0.00
C=C1[C@H]2CN3[C@H]2[C@]13OC,0.30 ± 0.03
C=C1C(OC)=C2NCC12,0.73 ± 0.03
COC1=C(C)C2=C1NC2,1.95 ± 0.03

isomer,energy
C/N=C1\C(=N)NOC1C,0.00
C/N=C(\C#N)C(C)ON,0.11 ± 0.03
C=NC(=C=N)C(C)ON,1.32 ± 0.03

isomer,energy
CC[C@H]1C[C@@](C)(N)C=CCS1,0.00
C=CCSC(CC)CC(C)=N,0.45 ± 0.03
C=CCC(C)(N)CC(=S)CC,0.50 ± 0.03
CC/C=C/C(C)(N)/C=C\CS,0.76 ± 0.03
C=C=C[C@](C)(N)C[C@@H](S)CC,1.16 ± 0.03

isomer,energy
O=C1C(O)C=CCC1(O)O,0.00
C=CCC(O)C(=O)C(=O)O,0.14 ± 0.02
O=C1[C@H]2O[C@H]2CCC1(O)O,0.46 ± 0.02